Easiest reactions found, calculated (gas phase, electronic energies; products apart; closed-shell steps only)

# CNC(=O)Nc1ccco1
  CN/C(O)=N\c1ccco1   barrier 1.78 ± 0.03 eV, ΔE 0.44 ± 0.03 eV  ([1,3] hydrogen shift)
  C[NH2+]/C([O-])=N/c1ccco1   barrier 1.96 ± 0.03 eV, ΔE 1.11 ± 0.03 eV  ([1,3] hydrogen shift)
  C/N=C(/O)Nc1ccco1   barrier 2.15 ± 0.03 eV, ΔE 0.79 ± 0.03 eV  ([1,3] hydrogen shift)
  CN=C=O.Nc1ccco1   barrier 2.30 ± 0.03 eV, ΔE 0.98 ± 0.03 eV

# C=C=C=C(N)NC(C)C
  CC#C/C(N)=N/C(C)C   barrier 1.78 ± 0.03 eV, ΔE -0.59 ± 0.03 eV  ([1,5] hydrogen shift)
  CC#CC(=N)NC(C)C   barrier 1.78 ± 0.03 eV, ΔE -0.74 ± 0.03 eV  ([1,5] hydrogen shift)
  C=C=C=C([NH3+])[N-]C(C)C   barrier 2.17 ± 0.03 eV, ΔE 1.65 ± 0.03 eV  ([1,3] hydrogen shift)
  C=C=CC(=N)N.C=CC   barrier 2.27 ± 0.03 eV, ΔE 0.22 ± 0.03 eV  (loss of propene)

# CO[C@@]1(C)CC[C@H]1CO
  C=C1CCC1CO.CO   barrier 2.97 ± 0.02 eV, ΔE 1.03 ± 0.02 eV  (loss of methanol)
  C=C1CCC1(C)OC.O   barrier 3.37 ± 0.02 eV, ΔE 0.67 ± 0.02 eV  (loss of water)
  C=C(OC)C(CC)CO   barrier 4.24 ± 0.02 eV, ΔE -0.18 ± 0.02 eV

# C=C1CC(=S)OC1(C)C=N
  C=C1C=C([S-])OC1(C)C=[NH2+]   barrier 1.62 ± 0.04 eV, ΔE 1.18 ± 0.03 eV  ([1,5] hydrogen shift)
  C=C(C=N)C(=C)CC(=O)S   barrier 2.20 ± 0.04 eV, ΔE 0.16 ± 0.03 eV
  C=C(C=N)C(=C)CC(O)=S   barrier 2.71 ± 0.03 eV, ΔE 0.31 ± 0.03 eV
  C#CCC(=S)O/C(C)=C/N   barrier 2.82 ± 0.03 eV, ΔE 1.61 ± 0.03 eV
  C[C@@]12C=NC[C@H]1CC(=S)O2   barrier 3.94 ± 0.03 eV, ΔE 0.25 ± 0.03 eV
  C#N.CC1=C(C)OC(=S)C1   barrier 4.66 ± 0.10 eV, ΔE 0.19 ± 0.03 eV  (loss of hydrogen cyanide)